Calculated reaction path (gas phase, no zero-point energy; machine-learned potential, ±0.06 eV)

C=C1OC1C(C)=S → CC1=CC(=O)CS1 ([3,3] sigmatropic shift)

13
reactant, positions in Å
C 1.55 -1.95 -0.43
C 0.51 -1.42 0.18
O -0.68 -1.76 0.71
C -0.29 -0.35 0.72
C -1.03 0.59 -0.17
C -0.57 2.01 -0.02
S -2.19 0.10 -1.18
H 1.58 -3.01 -0.62
H 2.36 -1.32 -0.74
H -0.06 0.02 1.71
H 0.50 2.07 -0.22
H -0.72 2.35 1.00
H -1.11 2.66 -0.71

13
transition state, 1.02 eV above the reactant
C 1.10 -2.22 -0.61
C 0.38 -1.55 0.32
O -0.34 -1.97 1.31
C 0.20 -0.14 0.56
C -0.60 0.73 -0.25
C -0.68 2.17 0.17
S -1.40 0.12 -1.55
H 1.17 -3.30 -0.59
H 1.52 -1.67 -1.44
H 0.61 0.24 1.49
H 0.30 2.54 0.48
H -1.36 2.26 1.01
H -1.06 2.78 -0.65

13
product, -2.52 eV relative to the reactant
C 0.13 -1.76 -0.82
C 0.38 -1.51 0.67
O 0.68 -2.41 1.43
C 0.20 -0.10 0.99
C -0.13 0.66 -0.06
C -0.40 2.14 -0.05
S -0.28 -0.18 -1.58
H -0.69 -2.46 -0.94
H 1.02 -2.18 -1.27
H 0.33 0.27 2.00
H 0.46 2.67 0.36
H -1.26 2.35 0.58
H -0.59 2.51 -1.05

Changing bonds at start, saddle and product (Å; atoms numbered as listed): O3–C4 1.47, 2.05, 2.39; C1–S7 4.34, 3.56, 1.80


CCC1(CF)CS1 → CC/C(=C/S)CF

16
reactant, positions in Å
C -0.72 -1.11 -1.52
C 0.16 0.05 -1.07
C 0.35 0.18 0.43
C 1.06 1.44 0.85
F 0.30 2.54 0.49
C -0.64 -0.36 1.39
S 0.93 -1.27 1.36
H -0.69 -1.20 -2.60
H -1.76 -0.95 -1.24
H -0.37 -2.05 -1.09
H -0.26 0.99 -1.42
H 1.15 -0.04 -1.52
H 1.21 1.46 1.93
H 2.02 1.53 0.35
H -0.83 0.20 2.29
H -1.48 -0.91 1.00

16
transition state, 2.38 eV above the reactant
C -1.29 -0.74 -1.41
C -0.19 0.27 -1.10
C 0.31 0.27 0.29
C 1.33 1.27 0.68
F 1.08 2.48 0.06
C -0.01 -0.74 1.29
S 1.34 -1.20 2.38
H -1.63 -0.62 -2.44
H -2.15 -0.60 -0.76
H -0.94 -1.76 -1.30
H -0.52 1.28 -1.34
H 0.67 0.10 -1.77
H 1.34 1.39 1.77
H 2.34 0.95 0.39
H -0.70 -0.24 1.99
H -0.55 -1.61 0.90

16
product, 0.20 eV relative to the reactant
C -1.23 -0.89 -1.42
C -0.17 0.17 -1.22
C 0.36 0.30 0.19
C 1.42 1.34 0.38
F 1.07 2.52 -0.27
C -0.04 -0.49 1.19
S 0.66 -0.45 2.81
H -1.54 -0.92 -2.47
H -2.12 -0.70 -0.82
H -0.86 -1.89 -1.17
H -0.56 1.14 -1.52
H 0.68 -0.02 -1.88
H 1.57 1.57 1.43
H 2.37 1.01 -0.05
H -0.41 -0.95 3.43
H -0.77 -1.26 1.02

Changing bonds at start, saddle and product (Å; atoms numbered as listed): C3–S7 1.82, 2.75, 2.74; C6–H15 1.08, 1.11, 2.32; S7–H15 2.48, 2.29, 1.34